Calculated reactions (gas phase, no zero-point energy; machine-learned potential)

Reactions of CCC(=C=NOC)SCN
  C=O.CCC(C#N)SCN   barrier 12.1 ± 0.8 kcal/mol  (loss of formaldehyde)
  CCC1=C([N-]OC)[NH2+]CS1   barrier 22.4 ± 0.7 kcal/mol  (ring closure (ring of 5))
  CCC(=S)C#N.COCN   barrier 36.1 ± 2.2 kcal/mol
  CCC#CNOC.NC=S   barrier 49.3 ± 0.7 kcal/mol